Calculated relative energies of isomers, kJ/mol (gas phase, no zero-point energy; best shapes found; machine-learned potential)

Cl[C@@H]1CNC2=NC=CN[C@H]21 < Cl[C@@H]1CN=C2N=CCN[C@H]21 < ClCC/N=C1\C=NCC=N1 < ClC1/C=N\CCN=C=NC1 < C=CN=C=NCC(Cl)C=N < Cl[C@@H]1CN=C=N[C@H]2CN2C1
0, 33 ± 3, 87 ± 3, 99 ± 3, 136 ± 3, 199 ± 3

C=C=C(C)/C(N)=N/S < C#C/C(C)=C(/N)NS < CC1=C(C)[N+]([S-])=C1N
0, 52 ± 2, 93 ± 2

S=C1C=CPN(C(=S)Br)N1 < S=C(Br)N1N=C2SC2CP1 < S=C(Br)N1[NH+]=C2SC2C[P-]1
0, 83 ± 3, 233 ± 9

N#CC(Cl)CC(=C=O)SCCl < [O-]C1=NC(=C\Cl)/C/C1=[S+]/CCl < C=C(SCCl)C(=O)N=C=CCl < C=C(SCCl)/C(O)=N/C#CCl < CC(=[S+]/CCl)/C([O-])=N\C#CCl
0, 87 ± 9, 98 ± 3, 158 ± 3, 275 ± 3

Br/C=C1/[C]S1 < BrC12C=C1S2 < BrC1C2=C1S2
0, 20 ± 2, 136 ± 2

O=CC1CC=CSC1 < C=CCS/C=C/C=O < C=C[C@@H]1S[C@H]1/C=C\O < C=CCC(C=O)C=S < C=C[C@@H]1S[C@@H]1/C=C\O < C1=C[C@@H]2C[C@H](CS2)O1
0, 74 ± 2, 90 ± 2, 99 ± 2, 101 ± 2, 393 ± 2